Easiest reactions found, calculated (electronic energies, gas phase; products apart; closed-shell steps only)

Start: CC[C@]12CC(=O)[C@H]1C2
  C/C=C1\CC=C(O)C1   barrier 250 ± 2 kJ/mol, ΔE -56 ± 1 kJ/mol
  C=C1CC(=O)C(C)C1   barrier 287 ± 9 kJ/mol, ΔE -105 ± 1 kJ/mol
  CCC12CC(O)=C1C2   barrier 317 ± 1 kJ/mol, ΔE 209 ± 1 kJ/mol


Start: CCO[C@]1(C)N[C@@]1(C)O
  CCOC(C)(N)C(C)=O   barrier 168 ± 3 kJ/mol, ΔE -92 ± 3 kJ/mol
  CCOC(C)(O)C(C)=N   barrier 229 ± 3 kJ/mol, ΔE -85 ± 3 kJ/mol
  CC1=NC1(C)O.CCO   barrier 254 ± 3 kJ/mol, ΔE 92 ± 3 kJ/mol
  CCOC1(C)N=C1C.O   barrier 266 ± 3 kJ/mol, ΔE 77 ± 3 kJ/mol
  CCNC(C)(O)C(C)=O   barrier 307 ± 3 kJ/mol, ΔE -103 ± 3 kJ/mol
  C=C1NC1(C)OCC.O   barrier 333 ± 3 kJ/mol, ΔE 118 ± 3 kJ/mol
  C=C1NC1(C)O.CCO   barrier 335 ± 3 kJ/mol, ΔE 128 ± 3 kJ/mol


Start: CB1CC1(C)CN
  CBC/C(C)=C/N   barrier 59 ± 2 kJ/mol, ΔE -69 ± 2 kJ/mol
  CBC/C(C)=C\N   barrier 67 ± 2 kJ/mol, ΔE -70 ± 2 kJ/mol
  C=C(CN)CBC   barrier 79 ± 2 kJ/mol, ΔE -40 ± 2 kJ/mol
  C=BCC(C)CN   barrier 194 ± 2 kJ/mol, ΔE 21 ± 2 kJ/mol


Start: BN=C=C(Cl)C(C)N
  BNC#CCl.CC=N   barrier 215 ± 2 kJ/mol, ΔE 140 ± 2 kJ/mol
  BNC#CCl.C=CN   barrier 251 ± 3 kJ/mol, ΔE 152 ± 2 kJ/mol
  BN=C=CCl.CC=N   barrier 292 ± 2 kJ/mol, ΔE 94 ± 2 kJ/mol
  B/N=C1/N[C@H](C)[C@@H]1Cl   barrier 367 ± 2 kJ/mol, ΔE -48 ± 2 kJ/mol